Substituent effects on [R]C1C=CCC1 with hydroxide (addition), calculated (electronic energies, gas phase; relative to the pair in contact; lowest routes found)

R = cyclopropyl: C1=CC(C2CC2)CC1.[OH-] → O[C@@H]1[CH-]CC[C@H]1C1CC1

| R | barrier (eV) | reaction energy (eV) |
|---|---|---|
| propynyl | 0.53 ± 0.02 | 0.32 ± 0.02 |
| chloro | 0.55 ± 0.02 | 0.40 ± 0.02 |
| H | 0.61 ± 0.01 | 0.39 ± 0.01 |
| vinyl | 0.69 ± 0.01 | 0.52 ± 0.02 |
| methylthio | 0.77 ± 0.03 | 0.58 ± 0.03 |
| isopropyl | 0.78 ± 0.02 | 0.61 ± 0.02 |
| cyclopropyl | 0.79 ± 0.02 | 0.55 ± 0.02 |
| formyl | 0.80 ± 0.01 | 0.55 ± 0.01 |
| propargyl | 0.81 ± 0.02 | 0.49 ± 0.02 |
| difluoromethyl | 0.91 ± 0.03 | 0.61 ± 0.03 |
| methylsulfinyl | 1.14 ± 0.03 | 0.65 ± 0.03 |